Isomers, calculated energies in kJ/mol (gas phase, no zero-point energy; best shapes found; ±1.7 kJ/mol)

CC(C=C=O)c1ccco1 < O=C/C=C\Cc1ccco1 < O=C=CCCc1ccco1 < O=C[C@H]1C[C@H]1c1ccco1 < O=C=CC/C=C1/CC=CO1 < O=C[C@@H]1C=C2C=C[C@@H](C1)O2
0, 2, 3, 21, 73, 168